Calculated barriers (electronic energies, gas phase; closed-shell steps only; from a machine-learned potential, ±2 kJ/mol)

From C/N=C(\C)C(C)(C)CC=N

| product | barrier (kJ/mol) |
|---|---|
| C=C1N(C)C(N)CC1(C)C | 209 |
| C.C/N=C1\N=CCC1(C)C | 405 |


From CN[C@@H]1C[C@]1(C)Cl

| product | barrier (kJ/mol) |
|---|---|
| C=C(C)/C=N/C.Cl | 113 |
| C=[NH+][CH-]C(C)(C)Cl | 270 |
| CNC1C=C1C.Cl | 290 |
| CN[C@@]1(Cl)C[C@@H]1C | 313 |


From C[C@@H]1OCC[C@]2(CN2)O1

| product | barrier (kJ/mol) |
|---|---|
| CC1OCC/C(=C\N)O1 | 290 |


From C#CCC(=O)Oc1ccccc1

| product | barrier (kJ/mol) |
|---|---|
| O=C1C=C=C[C@@H]2C=CC=C[C@H]2O1 | 277 |
| C#C/C=C(/O)Oc1ccccc1 | 283 |
| C#C/C=C(\O)Oc1ccccc1 | 297 |
| C#CC=C=O.O=C1C=CC=CC1 | 297 |
| c1ccc(Oc2ccco2)cc1 | 316 |
| C1=COC(Oc2ccccc2)C=1 | 359 |
| O=C1C=C=CC2CC=CC=C2O1 | 368 |


From C=CC(O)S/C=C/C(C)C

| product | barrier (kJ/mol) |
|---|---|
| CC(C)C(C=S)C/C=C/O | 121 |


From C=CSC(C=C)COC

| product | barrier (kJ/mol) |
|---|---|
| COC/C=C/CCC=S | 128 |
| C=C/C=C/OC.CC=S | 184 |
| C/C=C/COC.C=C=S | 194 |
| COCC1=CCCCS1 | 260 |